Substitution at carbon, calculated (gas phase, no zero-point energy; relative to separate molecules; products apart, ions in contact; closed-shell steps only; from a machine-learned potential)

(barrier, reaction energy; kcal/mol)
C=[N+](C)[O-].CC(=O)NS(C)=O>>C=[N+](C)OC.CC(=O)NS[O-]  54.4 ± 2.2  +37.0 ± 2.1
C=[N+](C)[O-].CSNC(C)=O>>C=[N+](C)OC.CC(=O)N[S-]  67.9 ± 0.7  +27.7 ± 0.7
C=[N+]=[N-].COCC(N)=O>>N#N.[CH2-][O+](C)CC(N)=O  33.0 ± 0.6  +24.5 ± 0.6
NC(=O)CCCl.NO>>NC(=O)CC[NH2+]O.[Cl-]  48.2 ± 0.6  -15.1 ± 0.6
C=[N+](C)[O-].CSCC(N)=O>>C=[N+](C)OCC(N)=O.C[S-]  56.1 ± 0.7  +40.3 ± 0.7
NC(=O)C[N+](=O)[O-].S>>NC(=O)C[SH2+].O=N[O-]  48.4 ± 0.6  +43.8 ± 0.6